Isomers, calculated energies in kcal/mol (gas phase, electronic energies; best shapes found; from a machine-learned potential, ±0.6 kcal/mol)

C[C@@H](O)[C@@H](Cl)C=C=O < CC(O)C=C=C(O)Cl < C[C@@H](O)[C@@H](Cl)C#CO < C[C@H]1O[C@H](O)[C-]2[Cl+][C@@H]21
0, 28, 32, 71